Computed reactions and barriers (electronic energies, gas phase; reactants and products apart; closed-shell steps only; from a machine-learned potential)

CO[C:3](CN)([O:2]C#[CH:1])[OH:4]>>C(=[CH2:1])=[O:2].CO[C:3](CN)=[O:4]
broken O2–C3, O4–H5; formed C1–H5
ΔE = -1.52 ± 0.03 eV, barrier 0.46 ± 0.03 eV

C#C[O:1][C:2](CN)(OC)[OH:3]>>C#C[OH:1].CO[C:2](CN)=[O:3]
broken O1–C2, O3–H4; formed O1–H4
ΔE = -0.06 ± 0.03 eV, barrier 1.13 ± 0.03 eV

NC[C:3](O)([O:2]C#[CH:1])[O:4][CH3:5]>>C(=[CH:1][CH3:5])=[O:2].NC[C:3](O)=[O:4]
broken O2–C3, O4–C5; formed C1–C5
ΔE = -1.91 ± 0.03 eV, barrier 2.77 ± 0.03 eV

---

CSS/[CH:2]=N\[CH3:1].N/N=N/C[CH:4]=[CH2:3]>>CSS[CH:2](N=[CH2:1])[CH2:3][CH2:4]C/N=N/N
broken C1–H5; formed C2–C3, H5–C4
ΔE = -1.02 ± 0.04 eV, barrier 1.63 ± 0.04 eV

C=CC/[N:3]=[N:4]/N.CSS/[CH:2]=N\[CH3:1]>>C=CC[NH:3][N:4](N)[CH:2](N=[CH2:1])SSC
broken C1–H5; formed C2–N4, H5–N3
ΔE = 0.16 ± 0.04 eV, barrier 1.72 ± 0.04 eV

C/N=[CH:1]\[S:2]SC.C=CC/N=N/[NH2:3]>>C=CC/N=N/[NH:3][S:2]SC.CN=[CH2:1]
broken C1–S2, N3–H4; formed C1–H4, S2–N3
ΔE = 0.53 ± 0.04 eV, barrier 3.32 ± 0.09 eV

---

C[C@@H](C=O)[C@:1](C)([NH2:2])[Cl:3]>>CC(C=O)[C:1](C)=[NH:2].[ClH:3]
broken C1–Cl3, N2–H4; formed Cl3–H4
ΔE = 0.71 ± 0.02 eV, barrier 1.03 ± 0.02 eV

C[C@H]([C@@](C)(Cl)[NH2:3])[CH:1]=[O:2]>>C[C@@H]1[C@@](C)(Cl)[NH:3][C@@H:1]1[OH:2]
broken N3–H4; formed C1–N3, O2–H4
ΔE = 0.46 ± 0.02 eV, barrier 2.35 ± 0.02 eV

C[C@@](N)(Cl)[C@@H:1](C)C=[O:2]>>CC(N)(Cl)/[C:1](C)=C/[OH:2]
broken C1–H3; formed O2–H3
ΔE = 0.31 ± 0.02 eV, barrier 3.12 ± 0.03 eV

---

NCC(=[CH2:1])[PH:2]CN>>NC/C([CH3:1])=[P:2]/CN
broken P2–H3; formed C1–H3
ΔE = -0.05 ± 0.02 eV, barrier 2.59 ± 0.02 eV

C=C(CN)[PH:1][CH2:2][NH2:3]>>C=C(CN)[PH:1](=[CH2:2])[NH2:3]
broken C2–N3; formed P1–N3
ΔE = 0.55 ± 0.02 eV, barrier 3.34 ± 0.02 eV

---

CO/C([O:3][CH2:2][CH3:1])=[C:4](\N)Br>>COC(=[O:3])[CH:4](N)Br.[CH2:1]=[CH2:2]
broken C1–H5, C2–O3; formed C4–H5
ΔE = -0.63 ± 0.03 eV, barrier 1.59 ± 0.03 eV

CCO/C(OC)=[C:1](/[NH2:2])[Br:3]>>CCOC(OC)=[C:1]=[NH:2].[BrH:3]
broken C1–Br3, N2–H4; formed Br3–H4
ΔE = 1.42 ± 0.03 eV, barrier 1.96 ± 0.03 eV

---

CN=[C:1]=[CH:2]C(C)(C)[CH2:3][F:4]>>C/N=[C:1](/[CH:2]1C(C)(C)[CH2:3]1)[F:4]
broken C3–F4; formed C1–F4, C2–C3
ΔE = -0.52 ± 0.03 eV, barrier 2.85 ± 0.03 eV

C[N:1]=C=[CH:2][C:3](C)(C)[CH2:4]F>>C[C:3](C)=[CH:4]F.C[NH:1]C#[CH:2]
broken C2–C3, C4–H5; formed N1–H5
ΔE = 1.69 ± 0.03 eV, barrier 3.07 ± 0.03 eV

CN=C=[CH:1][C:2](C)(C)[CH2:3]F>>CN=C=[CH:1][CH:3](F)[CH:2](C)C
broken C1–C2, C3–H4; formed C1–C3, C2–H4
ΔE = -0.04 ± 0.03 eV, barrier 5.30 ± 0.03 eV

---

CC(C)[CH:2]([O:1]C)[SH:3]>>CC(C)[CH:2]=[S:3].C[OH:1]
broken O1–C2, S3–H4; formed O1–H4
ΔE = 0.74 ± 0.02 eV, barrier 1.64 ± 0.02 eV

CO[CH:1]([SH:2])[CH:3](C)C>>CO[CH:1]=[C:3](C)C.[SH2:2]
broken C1–S2, C3–H4; formed S2–H4
ΔE = 0.84 ± 0.02 eV, barrier 2.40 ± 0.02 eV

C[O:1][CH:2](S)[CH:3](C)C>>C[C:3](C)=[CH:2]S.C[OH:1]
broken O1–C2, C3–H4; formed O1–H4
ΔE = 0.68 ± 0.02 eV, barrier 3.11 ± 0.02 eV

CO[CH:1](C(C)C)[SH:2]>>CO[C:1](C(C)C)=[S:2].[H:3][H:4]
broken C1–H3, S2–H4; formed H3–H4
ΔE = 0.77 ± 0.02 eV, barrier 3.26 ± 0.02 eV

CO[CH:1]([SH:2])[CH:3](C)C>>CO[CH:1]=[S:2].C[CH2:3]C
broken C1–C3, S2–H4; formed C3–H4
ΔE = 0.47 ± 0.02 eV, barrier 3.34 ± 0.02 eV

CC(C)[CH:3]([O:2][CH3:1])[SH:4]>>CC(C)[CH:3]=[O:2].[CH3:1][SH:4]
broken C1–O2, C3–S4; formed C1–S4
ΔE = 0.21 ± 0.02 eV, barrier 3.43 ± 0.02 eV

---

[OH+]=CC=[C:1]=N[BH3-:2]>>O/C=C/[CH:1]=N\[BH2:2]
broken B2–H3; formed C1–H3
ΔE = -0.74 ± 0.02 eV, barrier 1.11 ± 0.02 eV

[OH+]=[CH:1]C=C=N[BH3-:2]>>O[CH2:1]C=C=N[BH2:2]
broken B2–H3; formed C1–H3
ΔE = -0.31 ± 0.02 eV, barrier 2.12 ± 0.02 eV

[OH+]=CC=[C:1]=[N:2][BH3-:3]>>[OH+]=C/C=[C:1]1\[NH:2][BH2-:3]1
broken B3–H4; formed C1–B3, N2–H4
ΔE = 0.50 ± 0.02 eV, barrier 2.29 ± 0.02 eV

[BH3-]N=C=[CH:1]C=[OH+:2]>>[BH3-][N+]#C[CH2:1]C=[O:2]
broken O2–H3; formed C1–H3
ΔE = 0.04 ± 0.02 eV, barrier 2.67 ± 0.02 eV